Computed activation energies (electronic energies, gas phase; machine-learned potential, ±0.6 kcal/mol)

product, barrier (kcal/mol)

From C=CCC(C=N)/C(CS)=N/S
C[C@@H]1C[C@H](/C(CS)=N/S)C=N1	53.2
N=CC1CCCSC/C1=N\S	57.0
N[C@@H]1CC=C[C@@H]1/C(CS)=N/S	59.5


From CP(CO)C(C)(O)O
CC(=O)P(C)CO.O	44.8  (loss of water)
C=O.CPC(C)(O)O	52.9  (loss of formaldehyde)
CC(O)=P(C)(O)CO	64.4  ([1,2] shift of a group)
CC(=O)O.CPCO	65.9  (loss of acetic acid)
C=C(O)P(C)CO.O	68.1  (loss of water)
C.CP(CO)C(=O)O	81.1  (loss of methane)


From CSC(Cl)C(=N)N
C=S.NC(N)=CCl	41.8
CSC(Cl)=C(N)N	55.7  ([1,3] hydrogen shift)
CSC(Cl)C#N.N	64.7  (loss of ammonia)
CSN/C(N)=C/Cl	73.0  ([1,3] shift of a group)
CS/C(Cl)=C(/[NH-])[NH3+]	73.3  ([1,3] hydrogen shift)
CCl.N=C(N)C=S	82.7  (loss of chloromethane)
CSCCl.N=C=N	90.8


From CC[C@@](C)(NC)[C@](N)(O)CN
CCC(C)(NC)C(=N)CN.O	49.7  (loss of water)
CCC(C)NC.NCC(N)=O	77.3
C=C(CC)NC.NCC(N)O	87.3